Easiest calculated reactions found for C=CCCN=C=N, by partner (gas phase, no zero-point energy; relative to separate molecules; closed-shell steps only; ±0.6 kcal/mol)

| partner | products | barrier (kcal/mol) | reaction energy (kcal/mol) |
|---|---|---|---|
| hydrogen chloride | C=CCC/N=C(/N)Cl | 11 | -18 |
| isoprene | CC1=CCCC(CCN=C=N)C1 | 25 | -43 |
| hydrogen fluoride | C=CCC/N=C(/N)F | 25 | -17 |
| hydrogen sulfide | C=CCC/N=C(/N)S | 27 | -20 |
| silane | C=CCC/N=C/N[SiH3] | 34 | -42 |
| ammonia | CC(N)CCN=C=N | 57 | -16 |